Loss of formaldehyde: 6 computed examples (gas phase, no zero-point energy; closed-shell steps only; from a machine-learned potential, ±2 kJ/mol)

(barrier; kJ/mol)
COC(O)(CN)C(=O)Cl | C=O.NC/C(O)=C(\O)Cl | 262
C/C=C(/CO)C(=O)CO | C/C=C(\C=O)CO.C=O | 431
COCC(=C=O)C(C)O | C=C(C=O)C(C)O.C=O | 215
O=C(CO)C(=O)CS | C=O.O=C=C(O)CS | 233
CCC(C)OSCO | C=O.CCC(C)OS | 242
CC(=O)C(=O)CCO | C=O.CC(=O)C(C)=O | 391